Computed reactions, easiest found (electronic energies, gas phase; products apart; from a machine-learned potential, ±2 kJ/mol)

reactant: CNC(=O)C(C)(C)Br
product: Br.C=C(C)C(=O)NC
barrier: 191 kJ/mol
reaction energy: 92 kJ/mol

reactant: CNC(=O)C(C)(C)Br
product: C/N=C(/O)C(C)(C)Br
barrier: 210 kJ/mol
reaction energy: 81 kJ/mol

reactant: CNC(=O)C(C)(C)Br
product: C=C(C)Br.CN[C]O
barrier: 333 kJ/mol
reaction energy: 283 kJ/mol

reactant: CNC(=O)C(C)(C)Br
product: CC(C)Br.CN=C=O
barrier: 362 kJ/mol
reaction energy: 79 kJ/mol